Easiest reactions found, calculated (gas phase, no zero-point energy; products apart; closed-shell steps only; from a machine-learned potential)

C=CS(=O)(=O)CCC1CO1

| product | reaction energy (kcal/mol) | barrier (kcal/mol) |
|---|---|---|
| C=CS(=O)(=O)CCCC=O | -22.5 ± 0.7 | 60.6 ± 2.1 |
| C=C=S(=O)(O)CCC1CO1 | 56.5 ± 0.7 | 65.5 ± 0.7 |
| C=CS(=O)(O)=CCC1CO1 | 45.5 ± 0.7 | 66.7 ± 0.7 |
| O=S1(O)=CCC2OC2CC1 | 25.7 ± 0.7 | 81.4 ± 0.7 |
| O=S1(O)=CCC2(CC1)CO2 | 21.6 ± 0.7 | 83.9 ± 0.7 |

C=CS(=O)(=O)CCN

| product | reaction energy (kcal/mol) | barrier (kcal/mol) |
|---|---|---|
| O=S1(O)=CCNCC1 | 31.3 ± 0.6 | 40.9 ± 0.6 |
| O=S1(=O)CCNCC1 | -18.8 ± 0.6 | 43.7 ± 0.6 |
| C=CS(=O)(=O)C=C.N | 18.2 ± 0.6 | 58.2 ± 0.6 |
| C=CN.C=CS(=O)O | 24.5 ± 0.6 | 60.0 ± 0.7 |
| C=CS(=O)(O)=CCN | 47.6 ± 0.6 | 66.0 ± 0.6 |
| C=CS(=C)(=O)O.C=N | 68.9 ± 0.6 | 66.1 ± 0.6 |
| C=C=S(=O)(O)CCN | 57.1 ± 0.6 | 67.0 ± 0.6 |

C/C(=C\CN)N(S)CN

| product | reaction energy (kcal/mol) | barrier (kcal/mol) |
|---|---|---|
| C/C(CCN)=N/S.C=N | 11.7 ± 0.6 | 48.4 ± 0.6 |
| C=CC(=C)N(S)CN.N | 14.2 ± 0.6 | 57.6 ± 0.6 |
| C/C(=C\CN)NS.C=N | 19.5 ± 0.6 | 60.3 ± 0.7 |
| C/C(=[C-]\C[NH3+])N(S)CN | 70.5 ± 0.6 | 72.1 ± 0.6 |
| C[C@H]([C@H]1CN1)N(S)CN | 12.9 ± 0.6 | 84.2 ± 0.7 |
| C[C@H]1[C@H](CN)NCN1S | -10.7 ± 0.6 | 100.9 ± 0.6 |

CCC(=O)C(=O)/C(Cl)=C\N

| product | reaction energy (kcal/mol) | barrier (kcal/mol) |
|---|---|---|
| CCC(=O)/C(O)=C(\Cl)C=N | 5.9 ± 0.7 | 9.8 ± 0.7 |